Calculated relative energies of isomers, kcal/mol (gas phase, no zero-point energy; best shapes found; machine-learned potential, ±0.6 kcal/mol)

CC1=NCCNC1=O  0
C[N+]1=C=C([O-])NCC1  47
CN1CCNC1=C=O  51